Easiest calculated reactions found for O/C=C/c1ccc(F)cc1, by partner (gas phase, no zero-point energy; relative to separate molecules; ±4 kJ/mol)

barrier and reaction energy in kJ/mol
N,N-dimethylvinylamine → C[C@H]([C@H](C=O)c1ccc(F)cc1)N(C)C   56   -103
formonitrile oxide → O/C=C/C1=CC=C(F)[C@H]2ON=C[C@@H]12   78   -57
hydrogen bromide → OC(Br)Cc1ccc(F)cc1   91   -83
cyclopentadiene → O=C[C@H](c1ccc(F)cc1)[C@H]1C=CCC1   105   -106
1,3-butadiene → C=C[C@H](C)[C@@H](C=O)c1ccc(F)cc1   112   -114